Lowest calculated barriers found (gas phase, no zero-point energy; closed-shell steps only)

**COCOC#CC=C=O**
* COC1OC1=C=CC=O, barrier 328 ± 9 kJ/mol, reaction energy +13 ± 2 kJ/mol
**NCC(=O)C(N)N=C=S**
* NCC1(N)C=NC(=S)O1, barrier 177 ± 3 kJ/mol, reaction energy -1 ± 3 kJ/mol
* NCC1OC(=S)N=C1N, barrier 201 ± 3 kJ/mol, reaction energy -56 ± 3 kJ/mol
* NC[C@]1(O)N[C@@H]1N=C=S, barrier 280 ± 3 kJ/mol, reaction energy +78 ± 3 kJ/mol
* N/C=C(/O)C(N)N=C=S, barrier 300 ± 3 kJ/mol, reaction energy +46 ± 3 kJ/mol  ([1,3] hydrogen shift)
**N#CN1CSC=C1Cl**
* N#C[S+]1[CH-]C(Cl)=NC1, barrier 229 ± 2 kJ/mol, reaction energy +137 ± 2 kJ/mol
* C=[N+](C#N)/C(Cl)=C/[S-], barrier 261 ± 2 kJ/mol, reaction energy +183 ± 9 kJ/mol  (ring opening)
* N#CN1CS[C]C1Cl, barrier 262 ± 2 kJ/mol, reaction energy +156 ± 2 kJ/mol  ([1,2] hydrogen shift)
* N#C[N+]1=CSC[C-]1Cl, barrier 285 ± 2 kJ/mol, reaction energy +152 ± 2 kJ/mol  (hydrogen shift)